Computed reactions, easiest found (electronic energies, gas phase; relative to separate molecules; from a machine-learned potential)

**C=C/C=C/Cl.S**
  C/C=C\C(S)Cl   ΔE = -16.2 ± 0.4 kcal/mol, barrier 33.8 ± 0.4 kcal/mol
  SC/C=C\CCl   ΔE = -16.9 ± 0.4 kcal/mol, barrier 37.0 ± 0.4 kcal/mol
  CC(S)/C=C/Cl   ΔE = -18.5 ± 0.4 kcal/mol, barrier 42.1 ± 2.0 kcal/mol
  C/C=C/C(S)Cl   ΔE = -17.5 ± 0.4 kcal/mol, barrier 48.5 ± 2.0 kcal/mol
  C=CCC(S)Cl   ΔE = -16.1 ± 0.4 kcal/mol, barrier 52.6 ± 0.4 kcal/mol
  SC/C=C/CCl   ΔE = -18.2 ± 0.4 kcal/mol, barrier 52.7 ± 0.4 kcal/mol
  SCC/C=C/Cl   ΔE = -16.8 ± 0.4 kcal/mol, barrier 54.2 ± 0.5 kcal/mol

* * *

**C=C/C=C/c1ccc(F)cc1.S**
  C/C=C\C(S)c1ccc(F)cc1   ΔE = -13.5 ± 0.8 kcal/mol, barrier 31.8 ± 0.8 kcal/mol
  Fc1ccc(C/C=C\CS)cc1   ΔE = -12.9 ± 0.8 kcal/mol, barrier 36.7 ± 0.8 kcal/mol
  C=CC/C=C1/C=CC(F)=CC1S   ΔE = 15.9 ± 0.9 kcal/mol, barrier 43.9 ± 0.8 kcal/mol
  C=CCC(S)c1ccc(F)cc1   ΔE = -12.6 ± 0.8 kcal/mol, barrier 50.5 ± 2.2 kcal/mol
  Fc1ccc(/C=C/CCS)cc1   ΔE = -15.9 ± 0.8 kcal/mol, barrier 53.2 ± 0.9 kcal/mol
  C=C/C=C/C1(S)C=CC(F)=CC1   ΔE = 18.0 ± 0.8 kcal/mol, barrier 58.2 ± 2.2 kcal/mol